Calculated reactions (gas phase, electronic energies; closed-shell steps only; machine-learned potential)

Reactions of C/N=C1\CNO[C@@H](C)[C@H]1C

| product | barrier (kcal/mol) |
|---|---|
| C/N=C1\C[NH+]([O-])C(C)C1C | 61.5 ± 2.1 |
| C=CONC/C(=C/C)NC | 62.3 ± 0.7 |
| C/N=C(\C=N)[C@H](C)[C@H](C)O | 63.1 ± 0.7 |

Reactions of C=C(C(C)PC)C(C)(C)O

| product | barrier (kcal/mol) |
|---|---|
| C[C@@H]1P(C)[C@@]1(C)C(C)(C)O | 55.2 ± 0.7 |
| CP[C@@H](C)[C@]1(C)OC1(C)C | 65.9 ± 0.7 |
| C=CC(C)(PC)C(C)(C)O | 85.8 ± 2.1 |
| C.C=C(C(C)=O)C(C)PC | 88.6 ± 0.7 |
| C[C@@H]1PCC[C@@H]1C(C)(C)O | 93.9 ± 0.7 |